Lowest calculated barriers found (gas phase, no zero-point energy; products apart; ±0.03 eV)

Reactant: N/C(O)=N\c1cc[nH]c1
Product: NC(=O)Nc1cc[nH]c1
Barrier: 1.35 eV
Reaction energy: -0.55 eV

Reactant: N/C(O)=N\c1cc[nH]c1
Product: N=C(O)/N=C1/C=CNC1
Barrier: 1.42 eV
Reaction energy: 0.60 eV

Reactant: N/C(O)=N\c1cc[nH]c1
Product: N.O=C=Nc1cc[nH]c1
Barrier: 2.03 eV
Reaction energy: 0.34 eV

Reactant: N/C(O)=N\c1cc[nH]c1
Product: N/C(O)=N\C1=CCN=C1
Barrier: 2.06 eV
Reaction energy: 0.51 eV

Reactant: N/C(O)=N\c1cc[nH]c1
Product: N=C=Nc1cc[nH]c1.O
Barrier: 2.81 eV
Reaction energy: 1.06 eV